[1,4] hydrogen shift, calculated reaction energy and barrier (electronic energies, gas phase; closed-shell steps only; from a machine-learned potential)

reaction energy, barrier in kcal/mol
C=C(F)N(N)S → C/C(F)=[N+](/N)[S-]: -8.0 ± 0.4, 25.1 ± 0.4
C=C(ONC)N1CN1 → CNO/C(C)=[N+]1\C[N-]1: 18.8 ± 0.6, 47.0 ± 0.6
C=C(F)N(N)S → C/C(F)=[N+](/[NH-])S: 19.6 ± 0.4, 71.5 ± 0.4
CC(C)=C(N)OP → CC(C)C(=[NH2+])O[PH-]: 15.2 ± 0.6, 36.8 ± 0.5
N#CN1NSC(=O)C1=C=O → N#C[N+]1=NSC(=O)/C1=C\[O-]: -4.8 ± 0.7, 67.2 ± 0.8
CNC#CF → C=[NH+]/[C-]=C/F: 7.8 ± 0.4, 46.9 ± 0.4
C=C(N)[Si](N)(N)S → CC(=[NH2+])[Si](N)(N)[S-]: 0.9 ± 0.5, 27.4 ± 0.5
CC1(C=S)NCC(O)=C(O)S1 → CC1(C[S-])[NH+]=CC(O)=C(O)S1: 18.6 ± 0.8, 39.4 ± 0.8
C=C(C(N)=O)P(N)NS → C/C(C(N)=O)=P(/N)=N/S: 19.9 ± 0.7, 59.2 ± 0.7
C=CC(=N)C(C)(C)N=S → C=C=C([NH-])C(C)(C)[NH+]=S: 26.8 ± 2.1, 44.2 ± 2.1
CCCOC#CN(O)C(C)C → CCCOC=C=[N+]([O-])C(C)C: -9.4 ± 0.8, 37.5 ± 0.8
C/C=C(/C)N(S)NC → CC/C(C)=[N+](/[S-])NC: -11.6 ± 0.6, 53.3 ± 0.6